Calculated reactions, lowest barriers found (gas phase, no zero-point energy; products apart; closed-shell steps only)

From C=C(CS)N(C)OC(C)O
* C/C(CS)=[N+](/C)[O-].CC=O, ΔE 10.9 ± 0.7 kcal/mol; barrier 35.8 ± 0.7 kcal/mol
* C[C@@H](O)ON(C)[C@@]1(C)CS1, ΔE -3.9 ± 0.7 kcal/mol; barrier 38.6 ± 0.7 kcal/mol
* C=NC(=C)CS.CC(O)O, ΔE -16.9 ± 0.7 kcal/mol; barrier 56.4 ± 0.7 kcal/mol
* C[C@@H]1ON(C)[C@@](C)(CS)O1, ΔE -11.2 ± 0.7 kcal/mol; barrier 59.4 ± 0.7 kcal/mol
* C[C@@H]1OC[C@H](CS)N(C)O1, ΔE -7.8 ± 0.7 kcal/mol; barrier 79.4 ± 0.7 kcal/mol


From O[C@@H]1C[C@H]1CSCF
* C/C(O)=C\CSCF, ΔE -14.1 ± 0.6 kcal/mol; barrier 67.6 ± 2.1 kcal/mol
* O=CCCCSCF, ΔE -18.8 ± 0.6 kcal/mol; barrier 76.8 ± 0.6 kcal/mol


From C=NC1CC/C(=C\C)C1=C
* C#N.C/C=C1\CCC=C1C, ΔE -3.2 ± 0.7 kcal/mol; barrier 41.3 ± 0.7 kcal/mol
* C/C=C1\CC[C@@H]2N3CC[C@@]123, ΔE 14.8 ± 0.7 kcal/mol; barrier 64.4 ± 2.1 kcal/mol


From NP1=[NH+]C(=O)[SiH2]C=1[O-]
* O=C1N[P-][NH2+][SiH2]1.[C-]#[O+], ΔE 30.7 ± 0.6 kcal/mol; barrier 29.4 ± 0.6 kcal/mol
* [NH2+]=P1=C([O-])[SiH2]C(O)=N1, ΔE 7.9 ± 0.6 kcal/mol; barrier 42.1 ± 0.6 kcal/mol
* N=PC(=O)[SiH2]C(=N)O, ΔE 35.4 ± 0.6 kcal/mol; barrier 51.8 ± 0.6 kcal/mol
* NPNC(=O)[SiH]=C=O, ΔE 16.7 ± 0.6 kcal/mol; barrier 53.2 ± 0.6 kcal/mol
* NP1=[NH+]C(O)=[SiH]C=1[O-], ΔE 22.2 ± 0.6 kcal/mol; barrier 56.1 ± 0.6 kcal/mol
* O=C1NP2NC2(O)[SiH2]1, ΔE 10.7 ± 0.6 kcal/mol; barrier 58.3 ± 0.7 kcal/mol
* NP1=[NH+]C([O-])=[SiH]C=1O, ΔE 17.1 ± 0.6 kcal/mol; barrier 64.5 ± 0.6 kcal/mol